Calculated reactions, lowest barriers found (gas phase, electronic energies; products apart; closed-shell steps only; from a machine-learned potential, ±0.6 kcal/mol)

reaction, reaction energy, barrier (kcal/mol)
C/C(=C(/N)CON)C(C)CF>>C=C(C)/C(C)=C(\N)CON.F  9.1  61.4
C/C(=C(/N)CON)C(C)CF>>C/C=C(/C)C(=N)CON.CF  22.1  72.9
NC1NOC1=O>>N=CN.O=C=O  -62.0  32.5
NC1NOC1=O>>NC(=C=O)NO  22.1  83.6